Lowest calculated barriers found (gas phase, no zero-point energy; reactants and products apart; closed-shell steps only)

CO/C(F)=C(\N)Br
- C[NH2+]/C(Br)=C(\[O-])F: barrier 1.78 ± 0.09 eV   reaction energy +0.04 ± 0.02 eV  ([1,4] shift of a group)
- Br.COC(F)=C=N: barrier 2.05 ± 0.03 eV   reaction energy +1.44 ± 0.02 eV  (loss of hydrogen bromide)
- CC(O)(F)C(=N)Br: barrier 2.73 ± 0.02 eV   reaction energy -1.29 ± 0.02 eV
- CO/C(N)=C(\F)Br: barrier 4.18 ± 0.02 eV   reaction energy +0.13 ± 0.02 eV

C[SiH2]/C=N/P.N#CC(O)ON
- C[SiH2][C@@H](NP)NO[C@H](O)C#N: barrier 1.85 ± 0.03 eV   reaction energy -0.79 ± 0.03 eV  (addition)

CCCC1(N=C=O)C=CC1
- C=C/C=C(\CCC)N=C=O: barrier 1.42 ± 0.03 eV   reaction energy -0.58 ± 0.03 eV  (ring opening)
- C=C/C=C(/CCC)N=C=O: barrier 1.77 ± 0.03 eV   reaction energy -0.64 ± 0.03 eV  (ring opening)
- CCCC1=CC(OC#N)C1: barrier 1.97 ± 0.03 eV   reaction energy +0.93 ± 0.03 eV  ([3,3] sigmatropic shift)
- CCCC1=NC(=O)C=CC1: barrier 2.56 ± 0.03 eV   reaction energy -0.91 ± 0.03 eV  ([1,3] shift of a group)
- CCC[C@@]12C=C[C@@H]1N2C=O: barrier 3.20 ± 0.03 eV   reaction energy +1.83 ± 0.03 eV
- CCC[C@@]12C=C[C@@H]1C(=O)N2: barrier 3.81 ± 0.03 eV   reaction energy +0.45 ± 0.03 eV

C[C@@H](F)[C@@]1(C)[C@H](/C=C\O)[C@@H]1C
- C[C@@H]([C@@H](C)F)[C@@H](C)/C=C/C=O: barrier 1.78 ± 0.03 eV   reaction energy -0.49 ± 0.03 eV
- C=C[C@](C)(/C=C\CO)[C@@H](C)F: barrier 2.10 ± 0.03 eV   reaction energy +0.36 ± 0.03 eV
- C=C([C@@H](C)F)[C@@H](C)/C=C/CO: barrier 2.49 ± 0.03 eV   reaction energy +0.15 ± 0.03 eV
- C[C@@H]([C@@H](C)F)[C@@H](C)C=C=CO: barrier 2.93 ± 0.09 eV   reaction energy +0.57 ± 0.03 eV
- C/C(F)=C(\C)C(C)/C=C/CO: barrier 3.12 ± 0.04 eV   reaction energy +0.05 ± 0.03 eV

N[C@@H](O)[C@H]1OCSC1=O
- NC=O.OC1=COCS1: barrier 1.59 ± 0.03 eV   reaction energy +1.24 ± 0.03 eV
- N=CO.OC1=COCS1: barrier 1.96 ± 0.03 eV   reaction energy +1.70 ± 0.03 eV
- O=C1N[C@@H](O)[C@H]1OCS: barrier 2.21 ± 0.03 eV   reaction energy +0.61 ± 0.03 eV
- N/C=C1\OCSC1=O.O: barrier 2.59 ± 0.03 eV   reaction energy +0.38 ± 0.03 eV  (loss of water)
- N=CC1OCSC1=O.O: barrier 2.62 ± 0.03 eV   reaction energy +0.70 ± 0.03 eV  (loss of water)
- N[C@H]1O[C@]2(O)SCO[C@H]12: barrier 2.63 ± 0.03 eV   reaction energy +1.06 ± 0.03 eV
- NC(O)C(=C=O)OCS: barrier 3.13 ± 0.03 eV   reaction energy +1.68 ± 0.03 eV

BCC(N)(CC(C)=N)N(C)Cl
- [BH2-]=CC([NH3+])(CC(C)=N)N(C)Cl: barrier 2.18 ± 0.03 eV   reaction energy +1.26 ± 0.03 eV  ([1,3] hydrogen shift)
- B[C@@H]1N(C)[C@]1(N)CC(C)=N.Cl: barrier 2.65 ± 0.09 eV   reaction energy +0.12 ± 0.03 eV  (loss of hydrogen chloride)

CC1=COC[C@@](C)(N)[C@@H]1O
- C[C@H]1[C]OC[C@@](C)(N)[C@@H]1O: barrier 3.07 ± 0.03 eV   reaction energy +2.14 ± 0.03 eV  ([1,2] hydrogen shift)
- C[C@H]1[C@@H](O)[C@@]2(C)CO[C@@H]1N2: barrier 3.29 ± 0.09 eV   reaction energy -0.15 ± 0.03 eV
- C.CC1=COCC(=N)C1O: barrier 3.77 ± 0.09 eV   reaction energy +0.77 ± 0.03 eV  (loss of methane)
- C/C(C=O)=C/OCC(C)N: barrier 4.01 ± 0.03 eV   reaction energy +0.53 ± 0.03 eV

C=CB1OC1N.O[C@@H](P)[C@@H]1CN1
- C[C@H](P[C@H](O)[C@@H]1CN1)B([O-])C=[NH2+]: barrier 2.93 ± 0.04 eV   reaction energy -1.33 ± 0.04 eV

C=C(C)CCF.OC#CPO
- CC(C)(CCF)C(=C=O)PO: barrier 0.43 ± 0.03 eV   reaction energy -2.46 ± 0.03 eV  (addition)
- CC(CCF)CC(=C=O)PO: barrier 0.71 ± 0.03 eV   reaction energy -2.38 ± 0.03 eV  (addition)
- CC(CCF)CC(O)=C=PO: barrier 0.97 ± 0.03 eV   reaction energy -1.78 ± 0.03 eV  (addition)
- C=C(CCF)C/C(O)=C/PO: barrier 1.21 ± 0.03 eV   reaction energy -2.00 ± 0.03 eV  (addition)
- CC(C)(CCF)OPC#CO: barrier 1.82 ± 0.04 eV   reaction energy -0.72 ± 0.03 eV  (addition)
- CC(CCF)COC#CPO: barrier 1.94 ± 0.03 eV   reaction energy -0.63 ± 0.03 eV  (addition)

N[C@@H]1C[Si@H]1N.O/C(=C\F)N1NO1
- N[C@@H]1C[Si@H]1N[C@@](O)(CF)N1NO1: barrier 2.74 ± 0.04 eV   reaction energy -1.23 ± 0.04 eV  (addition)

C=COCC.CC(S)(Cl)CO
- CCO[C@@H](C)S[C@](C)(Cl)CO: barrier 1.62 ± 0.03 eV   reaction energy -0.96 ± 0.03 eV  (addition)
- CCO[C@@H](C)OC[C@](C)(S)Cl: barrier 1.87 ± 0.03 eV   reaction energy -0.82 ± 0.03 eV  (addition)
- CC[OH+][CH-]CSC(C)(Cl)CO: barrier 2.51 ± 0.03 eV   reaction energy +2.41 ± 0.03 eV  (addition)

CCCC#CC(N)CN
- C=N.CCCC=C=CN: barrier 2.28 ± 0.03 eV   reaction energy +1.07 ± 0.03 eV
- CCCC#C/C=C/N.N: barrier 3.26 ± 0.03 eV   reaction energy +0.35 ± 0.03 eV  (loss of ammonia)
- C#CCCC.N=CCN: barrier 3.35 ± 0.03 eV   reaction energy +0.95 ± 0.03 eV
- CCC/C=C1/NCC1N: barrier 3.38 ± 0.03 eV   reaction energy -0.20 ± 0.03 eV
- CCCC1=CC(N)CN1: barrier 3.40 ± 0.03 eV   reaction energy -1.14 ± 0.03 eV
- CCC/C=C1/NC1CN: barrier 4.11 ± 0.03 eV   reaction energy +0.36 ± 0.03 eV